Calculated reaction path (gas phase, no zero-point energy; machine-learned potential, ±0.6 kcal/mol)

CSC(C)(C)CCO → CC(C)=CCO.CS (loss of methanethiol)

Start (Å)
C 1.319 -2.558 -0.220
S -0.135 -2.088 0.733
C -0.191 -0.268 0.509
C 1.019 0.376 1.180
C -1.467 0.151 1.235
C -0.261 0.059 -0.992
C -0.817 1.420 -1.367
O 0.007 2.446 -0.827
H 1.430 -3.632 -0.085
H 2.217 -2.068 0.149
H 1.191 -2.353 -1.280
H 1.049 0.105 2.234
H 0.964 1.458 1.082
H 1.947 0.048 0.714
H -1.545 1.238 1.246
H -2.353 -0.265 0.754
H -1.443 -0.196 2.268
H -0.901 -0.683 -1.477
H 0.734 -0.037 -1.428
H -0.843 1.489 -2.457
H -1.842 1.522 -1.000
H -0.342 3.292 -1.106

Saddle point (Å), 66.4 kcal/mol above the start
C 0.975 -2.825 -0.247
S -0.677 -2.310 0.275
C 0.140 0.405 0.533
C 1.515 0.234 1.067
C -0.926 0.819 1.482
C -0.103 0.365 -0.869
C -1.252 1.148 -1.439
O -1.002 2.538 -1.227
H 0.917 -3.722 -0.859
H 1.581 -3.050 0.632
H 1.474 -2.045 -0.827
H 1.516 -0.316 2.004
H 1.914 1.236 1.266
H 2.174 -0.250 0.350
H -0.979 1.913 1.467
H -1.900 0.441 1.175
H -0.713 0.483 2.492
H -0.489 -0.812 -0.821
H 0.799 0.387 -1.474
H -1.334 0.930 -2.505
H -2.190 0.852 -0.965
H -1.703 3.038 -1.647

Product (Å), 19.1 kcal/mol from the start
C 0.454 -2.929 -0.373
S -1.261 -2.731 0.166
C 0.436 0.735 0.480
C 1.784 0.396 1.041
C -0.601 1.099 1.499
C 0.214 0.724 -0.840
C -1.090 1.065 -1.490
O -1.212 2.488 -1.552
H 0.557 -3.958 -0.706
H 1.146 -2.751 0.445
H 0.677 -2.262 -1.199
H 1.707 -0.420 1.763
H 2.201 1.251 1.576
H 2.483 0.105 0.259
H -0.275 1.983 2.051
H -1.567 1.326 1.058
H -0.720 0.295 2.228
H -1.184 -1.419 0.412
H 1.042 0.490 -1.498
H -1.116 0.638 -2.495
H -1.926 0.638 -0.930
H -2.014 2.693 -2.035

Bond lengths, start to saddle to product (Å; atoms in order): S2–C3 1.84, 2.85, 3.87; C6–H18 1.09, 1.24, 2.85; S2–H18 2.73, 1.87, 1.34